Lowest calculated barriers found (gas phase, electronic energies; products apart; closed-shell steps only; ±3 kJ/mol)

**CCC1(CCl)COC1=O**
  C=O.CCC(=C=O)CCl   barrier 261 kJ/mol   ΔE = 160 kJ/mol
  C/C=C1/CCOC1=O.Cl   barrier 311 kJ/mol   ΔE = 8 kJ/mol
  CCC1(Cl)CCOC1=O   barrier 313 kJ/mol   ΔE = -62 kJ/mol
  CCC1(CCl)CO1.[C-]#[O+]   barrier 361 kJ/mol   ΔE = 111 kJ/mol
  CCOCC(=C=O)CCl   barrier 423 kJ/mol   ΔE = 111 kJ/mol